Addition, calculated barrier and reaction energy (gas phase, electronic energies; relative to separate molecules; closed-shell steps only; from a machine-learned potential)

barrier, reaction energy in kcal/mol
- O=C1C=C(F)C(=O)N1.c1ccncc1 → O=C1N=C(OC2C=NC=CC2)C=C1F: 68.5 ± 1.0, 37.5 ± 1.0
- C=P.COCCN=C=N → C=P/C(N)=N\CCOC: 54.9 ± 0.6, -21.4 ± 0.6
- C=COC.CS(=O)CN=C=N → COCCO[S+](C)/C=N\[C-]=N: 71.2 ± 0.8, 17.4 ± 0.8
- C=P.N=C=NCCO → CPOCCN=C=N: 29.9 ± 0.6, -35.6 ± 0.6
- O=C1C=C(c2cccs2)C(=O)N1.P → O=C1NC(=O)[C@H](c2cccs2)[C@H]1P: 40.5 ± 0.9, -19.0 ± 0.9
- N=C=NCC(N)=O.O=[O+][O-] → N=C=NCC(=O)NOOO: 33.8 ± 2.1, -11.7 ± 0.7
- Br.CC#CCN=C=N → C/C(Br)=C\CN=C=N: 36.7 ± 0.6, -30.2 ± 0.6
- C#COC(C)C.C[C@@H](S)[C@H](C)S → CC(C)O[C]CC[C@H](S)[C@@H](C)S: 57.3 ± 2.2, -3.2 ± 0.8
- Br.O=C1C=C(C(F)(F)F)C(=O)N1 → O=C1C=C(C(F)(F)F)C(O)(Br)N1: 24.7 ± 0.8, 3.5 ± 0.8
- C=CC(=C)C.N=C=NCC=O → C=C=C(C)CN/C=N/CC=O: 63.9 ± 0.8, -1.4 ± 0.8
- O=C1C=C(O)C(=O)N1.c1c[nH]cn1 → O=C1C[C@](O)([C@H]2C=NC=N2)C(=O)N1: 48.9 ± 0.9, -3.8 ± 0.9
- C#CC1=CC(=O)NC1=O.Cl → C=C=C1C(=O)NC(=O)C1Cl: 38.6 ± 0.7, -15.0 ± 0.7
- O=C1C=C(c2cccs2)C(=O)N1.S → O=C1NC(=O)[C@H](c2cccs2)[C@H]1S: 52.6 ± 0.9, -12.9 ± 0.9
- CN(C)CN=C=N.CS → CN(C)CNC(=N)CS: 72.9 ± 0.6, -22.0 ± 0.6
- CO.CS(=O)(=O)C1=CC(=O)NC1=O → COC1C(=O)NC(=O)C1=S(C)(=O)O: 16.8 ± 0.9, 10.0 ± 0.9